Calculated reactions (electronic energies, gas phase; relative to separate molecules; from a machine-learned potential, ±0.8 kcal/mol)

C(=[CH2:1])[CH:2]1COC1.CNP(C)[CH:4]=[CH2:3] → CNP(C)[CH2:4][CH2:3][CH2:1]C=[C:2]1COC1 (addition): broken C2-H5; formed C1-C3, H5-C4; ΔE = -23 kcal/mol, Ea = 35 kcal/mol

C1OCC1[CH:2]=[CH2:1].C=CP(C)[NH:3]C → C=CP(C)[N:3](C)[CH2:1][CH2:2]C1COC1 (addition): broken N3-H4; formed C1-N3, C2-H4; ΔE = -19 kcal/mol, Ea = 56 kcal/mol

C(=[CH2:1])[CH:2]1CO[CH2:3]1.CNP(C)[CH:5]=[CH2:4] → CNP(C)[CH:5]1[CH2:1]/C=[CH:2]/CO[CH2:3][CH2:4]1 (two become one): broken C2-C3; formed C1-C5, C3-C4; ΔE = -30 kcal/mol, Ea = 58 kcal/mol